Calculated relative energies of isomers, kcal/mol (electronic energies, gas phase; best shapes found; from a machine-learned potential, ±0.6 kcal/mol)

| isomer | energy |
|---|---|
| COC1=NC(C)(C)C=C1 | 0.0 |
| COc1ccc(C)n1C | 3.8 |
| C=C1C=CC(OC)N1C | 22.4 |
| C[C@@H]1C=C[C@@]2(CO2)N1C | 30.0 |
| C=C=C/C=C(\NC)OC | 47.1 |
| C=[N+]1[C-](C)C=CC1OC | 49.8 |